Lowest calculated barriers found (gas phase, no zero-point energy; relative to separate molecules; machine-learned potential)

**C#CC/C=C/C(=C)OC**

| product | barrier (kJ/mol) | reaction energy (kJ/mol) | kind |
|---|---|---|---|
| COC1=CC2CC2=CC1 | 205 ± 2 | -13 ± 2 |  |
| C=C(/C=C/C1C=C1)OC | 297 ± 2 | +78 ± 2 |  |


**CC(C)S.NC[Si]1(N)CN1**

| product | barrier (kJ/mol) | reaction energy (kJ/mol) | kind |
|---|---|---|---|
| CN[Si](N)(CN)SC(C)C | 88 ± 3 | -265 ± 3 |  |


**C=C(/C=C/C(F)(F)F)S(C)(=O)=O**

| product | barrier (kJ/mol) | reaction energy (kJ/mol) | kind |
|---|---|---|---|
| CS(=O)(=O)C1=CC(C(F)(F)F)C1 | 198 ± 4 | +38 ± 4 | ring closure (ring of 4) |
| C=C(/C=C/C(F)(F)F)S(=C)(=O)O | 269 ± 4 | +197 ± 4 | [1,3] hydrogen shift |
| CC1(/C=C/C(F)(F)F)CS1(=O)=O | 316 ± 9 | +72 ± 4 |  |


**C=CC(OC(=O)CP(C)C)c1cccs1**

| product | barrier (kJ/mol) | reaction energy (kJ/mol) | kind |
|---|---|---|---|
| CP(C)CC(=O)OC/C=C/c1cccs1 | 166 ± 4 | -22 ± 4 | [3,3] sigmatropic shift |